Calculated reactions (gas phase, electronic energies; relative to the pair in contact; machine-learned potential, ±0.02 eV)

reactant: C[S-].FCCBr
product: CSCCF.[Br-]
barrier: 0.39 eV

reactant: C[S-].FCCBr
product: C=CF.CS.[Br-]
barrier: 0.83 eV

reactant: C[S-].O=CCCBr
product: CSCCC=O.[Br-]
barrier: 0.23 eV

reactant: C[S-].O=CCCBr
product: C=CC=O.CS.[Br-]
barrier: 0.27 eV

reactant: C[S-].O=CCCBr
product: C=C.CSC=O.[Br-]
barrier: 0.86 eV

reactant: C[S-].O=CCCBr
product: OC(C[S-])CCBr
barrier: 3.04 eV

reactant: CCBr.C[S-]
product: CCSC.[Br-]
barrier: 0.24 eV